Lowest calculated barriers found (gas phase, electronic energies; reactants and products apart; from a machine-learned potential, ±0.5 kcal/mol)

**CC(=O)OCC=O.CCO**

| product | barrier (kcal/mol) | reaction energy (kcal/mol) | kind |
|---|---|---|---|
| CCOC(O)COC(C)=O | 30 | -18 | addition |

**C=C1OC12CC2.CCC1C=CC1**

| product | barrier (kcal/mol) | reaction energy (kcal/mol) | kind |
|---|---|---|---|
| CCC1=C[C@@H]([C@]2(C)OC23CC3)C1 | 34 | -41 | addition |
| CC[C@@H]1C[C@@H]2[C@H]1C[C@]21OC12CC2 | 34 | -35 | [2+2] cycloaddition |
| CC[C@@H]1C=C[C@@H]1C[C@@H]1OC12CC2 | 40 | -32 | addition |

**NCc1ccncc1.[CH2-][S+](C)C**

| product | barrier (kcal/mol) | reaction energy (kcal/mol) | kind |
|---|---|---|---|
| CNCc1ccncc1.CSC | 44 | -46 |  |